Loss of acetone, calculated barrier and reaction energy (gas phase, electronic energies; products apart; closed-shell steps only; from a machine-learned potential, ±0.6 kcal/mol)

barrier, reaction energy in kcal/mol
- C=C(C)OC(C)(F)[SiH2]C → C/[SiH]=C(\C)F.CC(C)=O: 60.0, +29.2
- CCPC(C)(C)O → CC(C)=O.CCP: 74.3, +10.1
- C=CC(=C)C(=O)OC(C)C → C=CC(=C)[C]O.CC(C)=O: 102.4, +77.9
- C=C(C)OC(C)(F)[SiH2]C → C=C(F)[SiH2]C.CC(C)=O: 45.7, +6.9